Loss of acetaldehyde: 10 computed examples (gas phase, electronic energies; closed-shell steps only; ±0.6 kcal/mol)

barrier in kcal/mol
CC(O)O/C(C#N)=C/S>>CC=O.N#C/C(O)=C\S  45.9
CC(O)O/C(C#N)=C/S>>CC=O.N#CC(=O)CS  37.6
C=CO[C@@H](CN)[C@@H]1NO1>>CC=O.NC/C=C1\NO1  60.5
BCNC(C)OC>>BCNC.CC=O  73.3
C=CO[C@@H](CN)[C@@H]1NO1>>CC=O.N/C=C/C1NO1  50.3
C[C@@H](O)[C@](S)(C=N)SC[SiH3]>>CC=O.N/C=C(/S)SC[SiH3]  35.2
C[C@@H](Br)O[C@@H](C)CO>>CC(Br)CO.CC=O  60.4
C/C(C#N)=C\C(C)O>>C=C(C)C#N.CC=O  88.3
C=CO[C@@H](CN)[C@@H]1NO1>>CC=O.N/C=C\C1NO1  51.3
C=COC(C)C(C)=N>>C=CC(C)=N.CC=O  45.6